Calculated start, saddle point and product (gas phase, electronic energies; ±0.7 kcal/mol)

CC[C@H](F)[C@@](C)(O)CCF → C=C(CCF)C(F)CC.O (loss of water)

Reactant (Å):
C 1.0 -2.3 -0.2
C -0.0 -1.8 0.8
C -1.0 -0.9 0.3
F -1.8 -1.5 -0.7
C -0.6 0.5 -0.2
C 0.2 0.4 -1.6
O -1.8 1.3 -0.4
C 0.2 1.2 0.9
C 0.5 2.7 0.6
F 1.2 3.2 1.6
H 1.8 -1.6 -0.3
H 0.6 -2.6 -1.1
H 1.5 -3.2 0.2
H -0.6 -2.7 1.2
H 0.5 -1.4 1.7
H -1.8 -0.6 1.1
H -0.3 -0.2 -2.3
H 0.2 1.4 -2.0
H 1.2 0.1 -1.4
H -2.3 0.8 -1.0
H -0.3 1.2 1.8
H 1.2 0.7 1.0
H 1.0 2.8 -0.3
H -0.5 3.2 0.5

Transition state (Å), 69.3 kcal/mol above it:
C 0.9 -2.5 -0.1
C -0.2 -1.9 0.8
C -1.0 -0.8 0.1
F -1.7 -1.3 -1.0
C -0.2 0.4 -0.2
C 0.3 0.5 -1.6
O -1.7 1.6 -0.7
C 0.4 1.1 0.9
C 0.7 2.6 0.6
F 1.4 3.1 1.8
H 1.7 -1.7 -0.4
H 0.5 -2.8 -1.1
H 1.4 -3.3 0.3
H -0.9 -2.7 1.0
H 0.2 -1.6 1.7
H -1.8 -0.5 0.9
H 0.1 -0.3 -2.2
H -0.8 1.3 -1.6
H 1.2 1.0 -1.7
H -2.5 1.2 -0.9
H -0.3 1.0 1.8
H 1.3 0.6 1.2
H 1.3 2.7 -0.2
H -0.2 3.1 0.5

Product (Å), at 10.3 kcal/mol:
C 1.2 -2.6 0.1
C -0.1 -2.0 0.8
C -0.8 -1.0 -0.0
F -1.4 -1.6 -1.1
C -0.0 0.2 -0.4
C 0.2 0.5 -1.7
O -2.4 2.1 -0.1
C 0.5 1.0 0.8
C 1.0 2.4 0.4
F 1.5 3.0 1.5
H 1.9 -1.8 -0.1
H 0.9 -3.0 -0.9
H 1.7 -3.3 0.7
H -0.7 -2.9 1.0
H 0.2 -1.6 1.8
H -1.7 -0.7 0.6
H -0.2 -0.1 -2.5
H -2.0 1.6 -0.8
H 0.7 1.4 -2.0
H -3.3 2.4 -0.4
H -0.3 1.1 1.5
H 1.3 0.4 1.2
H 1.8 2.3 -0.3
H 0.2 3.0 -0.0

Changing bonds at start, saddle and product (Å; atoms numbered as listed): C5–O7 1.43, 1.96, 3.07; C6–H18 1.09, 1.36, 2.60; O7–H18 2.54, 1.30, 0.96